Calculated reaction energies (gas phase, no zero-point energy; from a machine-learned potential, ±0.02 eV)

reactant: CC/C=C1/C=CC=[S+]1
product: [CH2+]CCc1cccs1
reaction energy: 1.61 eV

reactant: CC/C=C1/C=CC=[S+]1
product: C[C@@H]1C[C@@]12C=CC=[S+]2
reaction energy: 0.37 eV

reactant: CC/C=C1/C=CC=[S+]1
product: C/C=C\c1ccc[sH+]1
reaction energy: 1.22 eV

reactant: CC/C=C1/C=CC=[S+]1
product: CCC1C=C=[S+]C=C1
reaction energy: 2.72 eV

reactant: CC/C=C1/C=CC=[S+]1
product: CCC1=C2C=CC[S+]21
reaction energy: 2.21 eV

reactant: CC/C=C1/C=CC=[S+]1
product: C1=CC2CCCC1=[S+]2
reaction energy: 1.53 eV